Calculated reaction path (gas phase, electronic energies; ±0.4 kcal/mol)

O=C(F)OCS → C=S.O=C(O)F

9
reactant, positions in Å
O -0.9 1.4 -0.6
C -1.2 0.3 -0.6
F -2.3 -0.1 -1.3
O -0.7 -0.8 -0.0
C 0.5 -0.5 0.7
S 1.9 -0.3 -0.3
H 0.6 -1.4 1.4
H 0.3 0.4 1.4
H 1.7 1.0 -0.6

9
transition state, 31.4 kcal/mol above the reactant
O -1.2 0.8 -0.8
C -1.3 -0.0 0.1
F -2.6 -0.3 0.4
O -0.5 -0.6 0.7
C 1.2 -0.3 0.3
S 1.4 -0.1 -1.4
H 1.6 -1.1 0.8
H 1.2 0.6 0.9
H -0.1 0.7 -1.2

9
product, 8.7 kcal/mol relative to the reactant
O -1.5 0.7 -1.0
C -1.8 0.3 0.2
F -3.1 0.6 0.4
O -1.1 -0.2 1.1
C 1.9 -0.5 0.2
S 1.7 -0.0 -1.3
H 2.9 -0.8 0.5
H 1.1 -0.6 0.9
H -0.5 0.4 -1.1

Changing bonds at start, saddle and product (Å; atoms numbered as listed): O4-C5 1.44, 1.76, 3.19; S6-H9 1.34, 1.75, 2.24; O1-H9 2.57, 1.11, 0.98